Computed reactions and their energies (electronic energies, gas phase; closed-shell steps only; machine-learned potential, ±3 kJ/mol)

C[S:1][CH:2]1/C(=C/CCN)S[CH2:3]1 → C[S+:1]1[CH:2]=C([CH-]CCN)S[CH2:3]1 ([1,2] shift of a group): broken C2-C3; formed S1-C3; reaction energy 135 kJ/mol